Computed reactions, easiest found (electronic energies, gas phase; relative to separate molecules; products apart, ions in contact; closed-shell steps only; from a machine-learned potential)

# N=C1CC=CO1.OC1=C(F)N2CN12
  O[C@]1(Nc2ccco2)[C@H](F)N2CN21   barrier 147 ± 4 kJ/mol, ΔE = -194 ± 4 kJ/mol  (addition)

---

# C=C(CO)C(=C(C)C)[SiH](C)C
  C=C(C)/C(=C(\C)CO)[SiH](C)C   barrier 173 ± 3 kJ/mol, ΔE = +7 ± 3 kJ/mol  ([1,5] hydrogen shift)
  CC(C)=C(C(C)C=O)[SiH](C)C   barrier 269 ± 3 kJ/mol, ΔE = -35 ± 3 kJ/mol
  C=C1COC1(C(C)C)[SiH](C)C   barrier 296 ± 3 kJ/mol, ΔE = +59 ± 3 kJ/mol
  C=C(C)C(=C(C)C)[Si](C)(C)O   barrier 330 ± 3 kJ/mol, ΔE = -194 ± 3 kJ/mol
  C=C=C(C(=C)C)[SiH](C)C.CO   barrier 367 ± 3 kJ/mol, ΔE = +135 ± 3 kJ/mol  (loss of methanol)

---

# C#CCC(C)(CN)OC
  C#C/C=C(\C)CN.CO   barrier 248 ± 3 kJ/mol, ΔE = +55 ± 3 kJ/mol  (loss of methanol)
  C=C=C.CO/C(C)=C/N   barrier 265 ± 3 kJ/mol, ΔE = +92 ± 3 kJ/mol
  C=C=C.CO/C(C)=C\N   barrier 266 ± 3 kJ/mol, ΔE = +78 ± 3 kJ/mol
  C#CC/C(C)=C/N.CO   barrier 295 ± 3 kJ/mol, ΔE = +54 ± 3 kJ/mol  (loss of methanol)
  C=C1CC(C)(OC)CN1   barrier 316 ± 3 kJ/mol, ΔE = -128 ± 3 kJ/mol
  COC1(C)CC=CNC1   barrier 357 ± 3 kJ/mol, ΔE = -136 ± 3 kJ/mol
  C#CCC(C)OC.C=N   barrier 437 ± 3 kJ/mol, ΔE = +94 ± 3 kJ/mol

---

# S=C1COC(CBr)S1
  O=CCBr.S=C1CS1   barrier 202 ± 2 kJ/mol, ΔE = +138 ± 2 kJ/mol
  S=C(S)CO/C=C/Br   barrier 251 ± 2 kJ/mol, ΔE = +94 ± 2 kJ/mol
  SC1=COC(CBr)S1   barrier 274 ± 2 kJ/mol, ΔE = +35 ± 2 kJ/mol  ([1,3] hydrogen shift)
  S=CCOC(=S)CBr   barrier 294 ± 2 kJ/mol, ΔE = +65 ± 2 kJ/mol
  OCC(=S)S/C=C/Br   barrier 310 ± 2 kJ/mol, ΔE = +58 ± 2 kJ/mol
  S=C=COC(S)CBr   barrier 314 ± 2 kJ/mol, ΔE = +147 ± 2 kJ/mol
  S[C@]12CO[C@H](S1)[C@H]2Br   barrier 343 ± 2 kJ/mol, ΔE = +65 ± 2 kJ/mol

---

# C=CON(SC)C(C)C
  C/[S+]=N/C(C)C.C=C[O-]   barrier 87 ± 9 kJ/mol, ΔE = +72 ± 9 kJ/mol  (dissociation)
  CSN(CC=O)C(C)C   barrier 89 ± 9 kJ/mol, ΔE = -169 ± 3 kJ/mol  ([1,3] shift of a group)

---

# CC(O)(O)/C(N)=C/N
  CC(=O)/C(N)=C/N.O   barrier 170 ± 2 kJ/mol, ΔE = -1 ± 2 kJ/mol  (loss of water)

---

# NC1(N)CPC=C=C1F
  C#CC(F)=C(N)N.C=P   barrier 123 ± 3 kJ/mol, ΔE = +80 ± 3 kJ/mol  (retro-[4+2] cycloaddition)
  NC1(N)CP2=CC=2C1F   barrier 215 ± 9 kJ/mol, ΔE = -16 ± 3 kJ/mol
  NC1(N)CP2CC2=C1F   barrier 219 ± 3 kJ/mol, ΔE = -17 ± 3 kJ/mol
  N.N=C1CPC=C=C1F   barrier 242 ± 3 kJ/mol, ΔE = +47 ± 3 kJ/mol  (loss of ammonia)
  N.NC1=CPC=C=C1F   barrier 260 ± 3 kJ/mol, ΔE = +45 ± 3 kJ/mol  (loss of ammonia)
  NC1(N)CP=CC=C1F   barrier 264 ± 9 kJ/mol, ΔE = -171 ± 3 kJ/mol  ([1,3] hydrogen shift)

---

# C/C(F)=C/Br.CC#CSCBr
  C=C=C(SCBr)C(C)(F)CBr   barrier 168 ± 3 kJ/mol, ΔE = -117 ± 3 kJ/mol  (addition)
  C=C=C(SCBr)[C@H](Br)[C@H](C)F   barrier 178 ± 3 kJ/mol, ΔE = -102 ± 3 kJ/mol  (addition)